[1,3] hydrogen shift, calculated reaction energy and barrier (gas phase, no zero-point energy; closed-shell steps only; from a machine-learned potential)

reaction energy, barrier in kcal/mol
- NC1=C2COP(N1)OC2 → N=C1NP2OCC1CO2: -36.6 ± 0.6, 24.7 ± 0.6
- C=N/C(=N\C)OC(O)=S → C=N/C(=N\C)OC(=O)S: -3.1 ± 0.7, 32.5 ± 0.6
- C=CC(=O)NOCS → C=C/C(O)=N\OCS: 2.3 ± 0.6, 42.8 ± 0.6
- NC1=NC(O)=NCC1 → N=C1CCN=C(O)N1: -0.5 ± 0.6, 45.1 ± 0.6
- S=NC1COC1 → [S-]NC1C=[O+]C1: 20.9 ± 2.0, 48.1 ± 2.0
- C=CC(=C)/N=C/NCC → C=CC(=C)N/C=N/CC: 2.4 ± 0.6, 48.6 ± 0.6
- CC1=NCCC1(N)NN → CC1=NCCC1([NH3+])[N-]N: 54.5 ± 0.6, 55.9 ± 0.6
- C=CC(=S)C1NCCO1 → C=C=C(S)C1NCCO1: 13.5 ± 0.6, 62.6 ± 0.7
- FC(=S)[C@@H](F)[C@]1(F)CO1 → F/C(S)=C(\F)C1(F)CO1: 10.8 ± 0.6, 62.9 ± 0.6
- CNC1=CCCCO1 → C[N-]C1=CCCC[OH+]1: 60.8 ± 0.6, 64.1 ± 0.6
- CC/N=C(\C)C1CO1 → CCN/C(C)=C1\CO1: 14.6 ± 0.6, 65.2 ± 0.6
- CS/N=C/C(C)=O → CSN=C=C(C)O: 27.0 ± 0.5, 66.7 ± 0.5
- CN/N=C(/C)CO → C=C(CO)NNC: 9.7 ± 0.5, 68.2 ± 0.5
- C=CC(=O)OC(=N)CC → C=CC(=O)O/C(N)=C\C: 6.7 ± 0.6, 69.8 ± 0.6
- CCC(=O)OCF → C/C=C(/O)OCF: 26.3 ± 0.5, 75.9 ± 0.5